Calculated reactions (electronic energies, gas phase; relative to separate molecules; machine-learned potential)

reaction, barrier (kJ/mol)
CCCC1(C)CCC=NP1>>CCCC1(C)CC=CN=[PH2]1  210 ± 3
CCCC1(C)CCC=NP1>>CCCC1(C)CCC=[NH+][P-]1  222 ± 3
CCCC1(C)CCC=NP1>>CCCC1(C)CCCN=P1  225 ± 3
CCCC1(C)CCC=NP1>>CC1=PN=CCC1.CCC  357 ± 9
CCCC1(C)CCC=NP1>>CC/C=N\P=C(/C)CCC  393 ± 9
CC(O)(S)CN.CC(P)C#N>>C[C@H](P)C(=N)S[C@@](C)(O)CN  189 ± 3
CC(O)(S)CN.CC(P)C#N>>C[C@H](P)C(=N)NC[C@](C)(O)S  237 ± 3
NN[C@H]1[C@@H]2S[C@H]12>>NN/C=C/C=S  109 ± 2
NN[C@H]1[C@@H]2S[C@H]12>>N/N=C/C1CS1  138 ± 2
NN[C@H]1[C@@H]2S[C@H]12>>N=C[C@H]1S[C@H]1N  226 ± 9
NN[C@H]1[C@@H]2S[C@H]12>>C1SC1C1NN1  234 ± 2
CC1=C(C=O)C(C)(C)C1=O>>CC(=C=O)C(C=O)=C(C)C  136 ± 2
CC1=C(C=O)C(C)(C)C1=O>>C=C1C(=O)C(C)(C)/C1=C/O  165 ± 2
CC1=C(C=O)C(C)(C)C1=O>>C=C(C)C(C=O)C(C)=C=O  335 ± 9
CC1=C(C=O)C(C)(C)C1=O>>CC(=C=O)C(=C=O)C(C)C  398 ± 9
CC=C=CON(C)C(N)(O)Cl>>CC=C=CON(C)C(N)=O.Cl  56 ± 3
CC=C=CON(C)C(N)(O)Cl>>C/C=C/C=O.C=NC(N)(O)Cl  119 ± 3
CC=C=CON(C)C(N)(O)Cl>>C/C=C\C=O.C=NC(N)(O)Cl  135 ± 3
CC=C=CON(C)C(N)(O)Cl>>C/C=C\[C@H]1ON(C)[C@](N)(Cl)O1  186 ± 3
CC=C=CON(C)C(N)(O)Cl>>CC=C=CON(C)C(=N)Cl.O  220 ± 3
C=CSCC(CF)PC>>C=C(CF)PC.CC=S  186 ± 3
C=CSCC(CF)PC>>C[C@H]1SC[C@H](CF)P1C  187 ± 3
C=CSCC(CF)PC>>CP1CCSCC1CF  226 ± 3
C=CSCC(CF)PC>>C=CSC/C=P/C.CF  358 ± 3